Substituent effects on [R]COO (loss of water), calculated (gas phase, electronic energies; products apart; closed-shell steps only; lowest routes found)

R = methylthio: CSCOO → CSC=O.O

barrier, reaction energy (kJ/mol)
R = methylthio, 269 ± 2, -263 ± 1
R = chloro, 279 ± 1, -249 ± 1
R = acetoxy, 278 ± 1, -240 ± 1
R = isopropenyl, 203 ± 8, -254 ± 1
R = dimethylamino, 199 ± 9, -305 ± 2